Calculated reactions and barriers (gas phase, electronic energies; products apart; closed-shell steps only; from a machine-learned potential)

reactant: CN[C:1]1=C(F)[CH2:2]1
product: CN[C:1]C(F)=[CH2:2]
bonds: broken C1–C2
barrier: 14 ± 1 kcal/mol
reaction energy: -16 ± 1 kcal/mol

reactant: CNC1=[C:1]([F:2])[CH2:3]1
product: CNC1=[C:1]=[CH:3]1.[FH:2]
bonds: broken C1–F2, C3–H4; formed F2–H4
barrier: 74 ± 1 kcal/mol
reaction energy: +14 ± 1 kcal/mol

reactant: CN[C:1]1=C(F)[CH2:2]1
product: CN[CH:1]1C(F)=[CH:2]1
bonds: broken C2–H3; formed C1–H3
barrier: 74 ± 1 kcal/mol
reaction energy: +2 ± 1 kcal/mol

reactant: C[NH:1]C1=C(F)[CH2:2]1
product: C/[N:1]=C1C(F)=[CH:2]/1.[H:3][H:4]
bonds: broken N1–H3, C2–H4; formed H3–H4
barrier: 80 ± 1 kcal/mol
reaction energy: +30 ± 1 kcal/mol

reactant: CC[C@@H]1[C@@](C)([O:2][CH3:3])CO[CH2:1]1
product: CC[C@@H]1[C@]2(C)CO[C@H:1]1[O:2]2.[CH4:3]
bonds: broken C1–H4, O2–C3; formed C1–O2, C3–H4
barrier: 91 ± 1 kcal/mol
reaction energy: +18 ± 1 kcal/mol

reactant: CC[C@H:1]1COC[C@@:2]1(OC)[CH3:3]
product: CC[CH2:1]COC[C:2](OC)=[CH2:3]
bonds: broken C1–C2, C3–H4; formed C1–H4
barrier: 109 ± 1 kcal/mol
reaction energy: +14 ± 1 kcal/mol

reactant: CC[C@H:1]1COC[C@@:2]1(OC)[CH3:3]
product: CC[C@:1]1([CH3:3])COC[C@H:2]1OC
bonds: broken C1–H4, C2–C3; formed C1–C3, C2–H4
barrier: 127 ± 1 kcal/mol
reaction energy: 0 ± 1 kcal/mol

reactant: OC[N:2]([CH3:1])[O:3]/C(CF)=[N:4]/O
product: OC[N:2]=[CH2:1].O[NH:4]C(CF)=[O:3]
bonds: broken C1–H5, N2–O3; formed N4–H5
barrier: 27 ± 1 kcal/mol
reaction energy: -27 ± 1 kcal/mol

reactant: C[N:1]([CH2:2]O)[O:3]/C(CF)=[N:4]/O
product: C/[N:1]=[CH:2]\O.O[NH:4]C(CF)=[O:3]
bonds: broken N1–O3, C2–H5; formed N4–H5
barrier: 29 ± 1 kcal/mol
reaction energy: -37 ± 1 kcal/mol

reactant: C[N:1](CO)[O:2]/C(CF)=[N:3]/O
product: C[N:1](CO)[N:3](O)C(CF)=[O:2]
bonds: broken N1–O2; formed N1–N3
barrier: 30 ± 2 kcal/mol
reaction energy: -24 ± 1 kcal/mol

reactant: CN(C[OH:1])O/[C:2](CF)=[N:3]/O
product: CN1C[O:1][C:2](CF)([NH:3]O)O1
bonds: broken O1–H4; formed O1–C2, N3–H4
barrier: 44 ± 1 kcal/mol
reaction energy: -3 ± 1 kcal/mol

reactant: C[N:1](O/C(CF)=N/O)[CH2:2][OH:3]
product: C[NH:1]O/C(CF)=N/O.[CH2:2]=[O:3]
bonds: broken N1–C2, O3–H4; formed N1–H4
barrier: 46 ± 1 kcal/mol
reaction energy: +22 ± 1 kcal/mol